Lowest calculated barriers found (electronic energies, gas phase; products apart; closed-shell steps only; from a machine-learned potential)

CC(C)CC(=O)CO
* CC(C)CC1(O)CO1, activation energy 57.2 ± 0.3 kcal/mol, reaction energy 20.6 ± 0.3 kcal/mol
* CC(C)C/C(O)=C\O, activation energy 72.1 ± 0.3 kcal/mol, reaction energy 14.6 ± 0.3 kcal/mol
* CC(C)/C=C(\O)CO, activation energy 74.2 ± 0.3 kcal/mol, reaction energy 13.2 ± 0.3 kcal/mol
* C=O.CC(C)C.[C-]#[O+], activation energy 76.0 ± 0.4 kcal/mol, reaction energy 26.3 ± 0.3 kcal/mol
* C=O.CC(C)CC=O, activation energy 107.8 ± 0.3 kcal/mol, reaction energy 26.7 ± 0.3 kcal/mol

CC(=O)S(C)(=O)=O
* CC(=O)OS(C)=O, activation energy 31.6 ± 0.5 kcal/mol, reaction energy -6.0 ± 0.5 kcal/mol
* CC1(O)CS1(=O)=O, activation energy 63.2 ± 0.5 kcal/mol, reaction energy 27.9 ± 0.5 kcal/mol
* C=S(=O)(O)C(C)=O, activation energy 64.2 ± 0.5 kcal/mol, reaction energy 44.3 ± 0.5 kcal/mol
* C=C(O)S(C)(=O)=O, activation energy 74.9 ± 0.5 kcal/mol, reaction energy 9.5 ± 0.5 kcal/mol

NCCC=O
* C=CO.C=N, activation energy 45.2 ± 0.3 kcal/mol, reaction energy 31.6 ± 0.3 kcal/mol
* NC/C=C\O, activation energy 48.6 ± 0.3 kcal/mol, reaction energy 4.7 ± 0.3 kcal/mol
* OC1CCN1, activation energy 52.9 ± 0.4 kcal/mol, reaction energy 13.0 ± 0.3 kcal/mol
* C=CC=O.N, activation energy 57.1 ± 0.4 kcal/mol, reaction energy 13.9 ± 0.3 kcal/mol
* C=C.NC=O, activation energy 64.9 ± 0.3 kcal/mol, reaction energy 7.5 ± 0.3 kcal/mol
* C=CN.C=O, activation energy 66.3 ± 0.3 kcal/mol, reaction energy 27.7 ± 0.3 kcal/mol
* NC/C=C/O, activation energy 70.4 ± 0.4 kcal/mol, reaction energy 9.5 ± 0.3 kcal/mol
* NCC=C=O.[H][H], activation energy 83.1 ± 0.3 kcal/mol, reaction energy 36.6 ± 0.3 kcal/mol
* O=C1CCN1.[H][H], activation energy 88.4 ± 0.4 kcal/mol, reaction energy 20.5 ± 0.4 kcal/mol
* C=N.CC=O, activation energy 102.1 ± 0.4 kcal/mol, reaction energy 22.4 ± 0.4 kcal/mol

C[Si](C)(C)CC(=O)[N+](=O)[O-]
* C[Si](C)(C)CC(=O)ON=O, activation energy 30.2 ± 0.7 kcal/mol, reaction energy -10.5 ± 0.7 kcal/mol
* C=C=O.C[Si](C)(C)ON=O, activation energy 31.6 ± 0.7 kcal/mol, reaction energy -0.4 ± 0.7 kcal/mol
* C[Si](C)(C)C=C=O.O=NO, activation energy 32.5 ± 0.7 kcal/mol, reaction energy 13.6 ± 0.7 kcal/mol
* C[Si](C)(C)/C=C(\O)[N+](=O)[O-], activation energy 71.7 ± 0.7 kcal/mol, reaction energy 8.6 ± 0.7 kcal/mol

C#CCC(=O)CC(F)F
* FC(F)Cc1ccco1, activation energy 60.4 ± 0.7 kcal/mol, reaction energy -30.9 ± 0.6 kcal/mol
* C=C=CC(=O)CC(F)F, activation energy 61.6 ± 0.7 kcal/mol, reaction energy -4.6 ± 0.6 kcal/mol
* C#C/C=C(/O)CC(F)F, activation energy 63.7 ± 0.6 kcal/mol, reaction energy 5.2 ± 0.6 kcal/mol
* FC(F)CC1C=C=CO1, activation energy 66.7 ± 0.6 kcal/mol, reaction energy 41.3 ± 0.6 kcal/mol
* C=C=C.O=C=CC(F)F, activation energy 67.7 ± 0.6 kcal/mol, reaction energy 28.4 ± 0.6 kcal/mol
* O=C1C/C(=C/F)C(F)C1, activation energy 95.1 ± 0.6 kcal/mol, reaction energy -22.4 ± 0.6 kcal/mol

NCC=O
* N=CCO, activation energy 43.1 ± 0.3 kcal/mol, reaction energy 3.9 ± 0.3 kcal/mol
* NC1CO1, activation energy 58.7 ± 0.3 kcal/mol, reaction energy 17.3 ± 0.3 kcal/mol
* OC1CN1, activation energy 61.7 ± 0.3 kcal/mol, reaction energy 19.4 ± 0.3 kcal/mol
* N/C=C/O, activation energy 69.4 ± 0.3 kcal/mol, reaction energy 9.2 ± 0.3 kcal/mol
* C=N.[C-]#[O+].[H][H], activation energy 73.9 ± 0.4 kcal/mol, reaction energy 34.8 ± 0.3 kcal/mol
* CN.[C-]#[O+], activation energy 78.4 ± 2.0 kcal/mol, reaction energy 1.6 ± 0.3 kcal/mol
* C=C=O.N, activation energy 82.5 ± 0.3 kcal/mol, reaction energy 12.2 ± 0.3 kcal/mol
* CC(N)=O, activation energy 119.5 ± 0.3 kcal/mol, reaction energy -24.9 ± 0.3 kcal/mol